Addition, calculated (gas phase, electronic energies; relative to separate molecules; closed-shell steps only; machine-learned potential)

barrier in kJ/mol
- CC(=O)O.O=C(F)CCCO → CC(=O)OC(O)(F)CCCO: 53 ± 3
- N=C=C=C1CO1.O=C1C=C1CO → N#C/C(=C1\CO1)[C@H]1C(=O)[C@@H]1CO: 59 ± 4
- C=CO.COCC(=O)F → COCC(O)(F)CC=O: 83 ± 3
- COCCC(=O)F.O=[O+][O-] → COCC(OOO)C(=O)F: 127 ± 9
- C#N.CP(C)CC(=O)F → CP(C)/C=C(/F)OC=N: 188 ± 3
- CS(=O)(=O)CC(=O)F.S → CS(=O)(O)(S)CC(=O)F: 190 ± 3
- CSCC(=O)F.c1ccoc1 → CS/C=C(\F)OC1C=COC1: 195 ± 3
- C/C(F)=C/CO.N=C1CC1O → C[C@H](F)[C@@H](CO)O[C@H]1CC1=N: 213 ± 3
- N#CCC(=O)F.[SiH4] → O=C(F)C/C=N/[SiH3]: 216 ± 2
- C=COC.O=C(F)CBr → COCCO/C(F)=C/Br: 227 ± 3
- Cc1coc(Cl)n1.FC1=CN=NC1 → FC1(Cc2coc(Cl)n2)C=NNC1: 233 ± 4
- C=CCCC(=O)F.N → CC(N)CCC(=O)F: 242 ± 2
- CS.N#CCCC(=O)F → CSN[C]CCC(=O)F: 249 ± 3
- C#N.O=C(F)CCF → C=NO/C(F)=C/CF: 296 ± 2
- CCO.CSCC(=O)F → CSCC(O)(F)CCO: 346 ± 3